Calculated reactions, lowest barriers found (gas phase, electronic energies; relative to separate molecules; products apart, ions in contact; closed-shell steps only)

reaction, reaction energy, barrier (kcal/mol)
O=C1CC(=O)N(CO)C(=O)N1>>C=O.O=C1CC(O)=NC(=O)N1  32.9 ± 0.8  32.6 ± 0.8
O=C1CC(=O)N(CO)C(=O)N1>>C=O.O=C1CC(=O)NC(O)=N1  37.6 ± 0.8  34.5 ± 0.8
O=C1CC(=O)N(CO)C(=O)N1>>O=C1CC(O)=NC(=O)N1CO  13.3 ± 0.8  47.3 ± 0.8
O=C1CC(=O)N(CO)C(=O)N1>>O=C1CC(=O)N(CO)C(O)=N1  19.0 ± 0.8  48.5 ± 0.8
O=C1CC(=O)N(CO)C(=O)N1>>O=c1cc(O)[nH]c(=O)n1CO  8.4 ± 0.8  65.0 ± 0.8
O=C1CC(=O)N(CO)C(=O)N1>>CC(=O)N(CO)C(=O)N=C=O  21.9 ± 0.8  113.2 ± 0.8
C=C1[C@H](F)SC[C@@H]1O>>O[C@H]1CS[C@@H]2C[C@]12F  8.5 ± 0.6  51.3 ± 0.6
C=C1[C@H](F)SC[C@@H]1O>>OC1CSC=C1CF  -3.0 ± 0.6  57.6 ± 0.6
C=C1[C@H](F)SC[C@@H]1O>>C=C1C=CSC1F.O  7.8 ± 0.6  68.8 ± 0.6
C=C1[C@H](F)SC[C@@H]1O>>C[C@]12O[C@H]1CS[C@H]2F  8.4 ± 0.6  72.5 ± 0.6
C=C1[C@H](F)SC[C@@H]1O>>C/C(=C\F)C(O)C=S  15.3 ± 0.6  73.5 ± 2.1
C=C1[C@H](F)SC[C@@H]1O>>C=C(C=O)C(F)SC  6.8 ± 0.6  89.5 ± 0.6
C=C1[C@H](F)SC[C@@H]1O>>C=C1C[C@@H](O)S[C@H]1F  -1.4 ± 0.6  103.2 ± 0.6
C=C1C=CNC1.C=C=COc1conn1>>C=C=COC1=NN2O[C@@H]1[C@@H]1NCC(=C)[C@@H]12  -0.2 ± 1.1  29.8 ± 1.1
C=C1C=CNC1.C=C=COc1conn1>>C=C[C@@H](Oc1conn1)[C@@H]1C=NCC1=C  -40.7 ± 1.1  31.2 ± 1.1
CC#CN1C(=O)CC(=O)NC1=O>>CC#CN1C(=O)CC(O)=NC1=O  13.3 ± 0.8  47.1 ± 0.8
CC#CN1C(=O)CC(=O)NC1=O>>CC#CN1C(=O)CC(=O)N=C1O  17.9 ± 0.8  48.5 ± 0.8
CC#CN1C(=O)CC(=O)NC1=O>>CC#C/N=C(\O)CC(=O)N=C=O  24.2 ± 0.8  84.4 ± 0.8
C=C1[C@@H](C)C[C@@H](P)CC1(N)N>>C=C1C(N)=C[C@H](P)C[C@@H]1C.N  9.9 ± 0.8  77.3 ± 0.8
C=C1[C@@H](C)C[C@@H](P)CC1(N)N>>C=C(C(C)CC=P)C(C)(N)N  23.1 ± 0.8  110.9 ± 0.8
C=C1[C@@H](C)C[C@@H](P)CC1(N)N>>C=C(C(C)C)C(N)(N)CC=P  21.9 ± 0.8  112.9 ± 0.8
C=CC([O-])(C=C)COC>>[CH-]=CC(O)(C=C)COC  21.0 ± 0.4  22.2 ± 0.4
C=CC([O-])(C=C)COC>>C=CC1(C=C)CO1.C[O-]  27.8 ± 0.4  33.3 ± 0.4
C=CC([O-])(C=C)COC>>C=[C-]C(O)(C=C)COC  25.0 ± 0.4  38.7 ± 0.4
C=CC([O-])(C=C)COC>>C=CC(O)(C=C)[CH-]OC  30.0 ± 0.4  41.9 ± 0.4
C=CC([O-])(C=C)COC>>C=CC(C=C)(C[O-])OC  6.6 ± 0.4  55.6 ± 0.4
C=CC([O-])(C=C)COC>>C=CC(=O)C=C.C=O.[CH3-]  47.6 ± 2.2  62.2 ± 2.1
CP(C)(=O)CC(O)CBr>>CP1(C)(O)CC(CBr)O1  21.6 ± 0.6  33.8 ± 0.6
CP(C)(=O)CC(O)CBr>>CP(C)(O)=CC(O)CBr  37.8 ± 0.6  58.3 ± 0.6
CP(C)(=O)CC(O)CBr>>CP1(C)(O)CC(O)C1Br  46.8 ± 0.6  59.2 ± 0.6
CP(C)(=O)CC(O)CBr>>C=P(C)(O)CC(O)CBr  39.5 ± 0.6  62.4 ± 0.6
CP(C)(=O)CC(O)CBr>>CP(C)(=O)/C=C/CBr.O  18.9 ± 0.6  71.5 ± 0.6
CP(C)(=O)CC(O)CBr>>CP(C)(=O)C/C=C\Br.O  18.2 ± 0.6  71.6 ± 0.6
CP(C)(=O)CC(O)CBr>>CP(C)(C)=O.O=CCBr  20.5 ± 0.6  95.2 ± 0.6
N=C1[C@@H]2C[C@H]1SCC2=O>>N#CC1CC=C(O)CS1  -13.8 ± 0.6  38.2 ± 0.6
N=C1[C@@H]2C[C@H]1SCC2=O>>C=CSCC(=O)C=C=N  15.1 ± 0.6  58.4 ± 0.7
N=C1[C@@H]2C[C@H]1SCC2=O>>[NH2+]=C1[C@@H]2C[C@H]1SC=C2[O-]  37.8 ± 0.7  59.2 ± 2.1
N=C1[C@@H]2C[C@H]1SCC2=O>>N=C1[C@@H]2C[C@H]1SC=C2O  10.7 ± 0.6  69.5 ± 0.6
N=C1[C@@H]2C[C@H]1SCC2=O>>N=C1C2=C(O)CSC1C2  40.2 ± 0.6  71.2 ± 0.6
N=C1[C@@H]2C[C@H]1SCC2=O>>N#CC1CCC(=O)CS1  -21.4 ± 0.6  73.5 ± 0.7
N=C1[C@@H]2C[C@H]1SCC2=O>>N#CC1CCSCC1=O  -23.4 ± 0.6  79.8 ± 0.7
CCOCC(=O)F>>CCOC=C=O.F  39.8 ± 0.5  65.6 ± 0.5
CCOCC(=O)F>>C=C(O)F.CC=O  24.6 ± 0.5  69.2 ± 0.5
CCOCC(=O)F>>F.O=C1CCOC1  9.7 ± 0.5  70.8 ± 0.5
CCOCC(=O)F>>CCOCF.[C-]#[O+]  11.3 ± 0.5  72.1 ± 0.5
CCOCC(=O)F>>C=C.O=C(F)CO  17.5 ± 0.5  73.4 ± 0.5
CCOCC(=O)F>>CC1OCC1=O.F  25.6 ± 0.5  77.6 ± 0.5
CCOCC(=O)F>>CCO/C=C(/O)F  26.1 ± 0.5  81.0 ± 0.5
CCOCC(=O)F>>OC1(F)CCOC1  1.8 ± 0.5  83.2 ± 0.5
C[C@@H](F)[C@@H](N)C=O>>C/C=C/N.O=CF  9.8 ± 0.5  56.0 ± 0.5
C[C@@H](F)[C@@H](N)C=O>>C/C=C(\N)C=O.F  2.9 ± 0.5  56.2 ± 0.5
C[C@@H](F)[C@@H](N)C=O>>C=CF.N/C=C\O  33.2 ± 0.5  60.1 ± 0.5
C[C@@H](F)[C@@H](N)C=O>>CC(F)/C(N)=C\O  7.3 ± 0.5  70.5 ± 0.5
C[C@@H](F)[C@@H](N)C=O>>C[C-](F)C([NH3+])C=O  68.2 ± 0.5  70.7 ± 0.5
C[C@@H](F)[C@@H](N)C=O>>C/C(F)=C\N.C=O  30.4 ± 0.5  73.1 ± 0.5
CC(C)(C)N1C=CCC1>>C1=NCCC1.C=C(C)C  13.7 ± 0.6  57.0 ± 0.7
CC(C)(C)N1C=CCC1>>CC(C)(C)/N=C/C1CC1  12.1 ± 0.6  69.7 ± 2.1
CCC1(O)CCNSC1>>CCC(=O)CCNSC  8.4 ± 0.6  88.2 ± 0.6
CCC1(O)CCNSC1>>CCNSCC(=O)CC  8.9 ± 0.6  92.7 ± 0.6
CCC1(O)CCNSC1>>CC.O=C1CCNSC1  13.8 ± 0.6  99.1 ± 0.6